Computed activation energies (electronic energies, gas phase; relative to separate molecules; closed-shell steps only)

Start: CC[C@@H]1C[C@@H](Br)S1

| product | barrier (kJ/mol) | kind |
|---|---|---|
| Br.CCC1C=CS1 | 180 ± 2 | loss of hydrogen bromide |
| C=CBr.CCC=S | 241 ± 9 | retro-[2+2] cycloaddition |
| C/C=C\CC(S)Br | 247 ± 9 |  |
| C=CCC.S=CBr | 249 ± 9 | retro-[2+2] cycloaddition |
| CC/C=C/C(S)Br | 265 ± 9 |  |
| CCC(=S)CCBr | 282 ± 9 |  |
| CC[C@H]1SC[C@@H]1Br | 294 ± 2 |  |


Start: C/C(C=O)=C/Cl.ClCC1=CS1

| product | barrier (kJ/mol) | kind |
|---|---|---|
| C/C(=C\[O-])[C@@H](Cl)[C@@H]1[S+]=C1CCl | 39 ± 3 | addition |
| C/C(=C/Cl)[C@@H](O)[C@@H]1S/C1=C/Cl | 84 ± 3 | addition |
| C[C@@]1(C=O)[C@H](Cl)[C@]1(C=S)CCl | 86 ± 3 |  |
| C/C(=C/Cl)[C@@H](O)[C@@H]1S/C1=C\Cl | 93 ± 3 | addition |
| CC(/C=[O+]\C(=C\[S-])CCl)=C/Cl | 93 ± 3 |  |


Start: C=CO/C(C)=N\C(N)C(C)C

| product | barrier (kJ/mol) | kind |
|---|---|---|
| C#C.CC(=O)NC(N)C(C)C | 296 ± 3 | loss of acetylene |
| CC1=NC(N)C(C)(C)CCO1 | 443 ± 3 |  |


Start: CO/C(C)=C(\C=O)C(C)C

| product | barrier (kJ/mol) | kind |
|---|---|---|
| CO/C=C(\C(C)=O)C(C)C | 241 ± 2 | [1,5] shift of a group |


Start: O=C(CC(=O)B(O)O)B(O)O

| product | barrier (kJ/mol) | kind |
|---|---|---|
| C=C(OC(=O)B(O)O)B(O)O | 178 ± 3 | [1,3] shift of a group |
| O=C1CC(O)(B(O)O)OB1O | 192 ± 3 |  |
| O=C(CB(O)O)C(=O)B(O)O | 239 ± 3 |  |
| O=C(/C=C(/O)B(O)O)B(O)O | 250 ± 3 | [1,3] hydrogen shift |
| O=CCC(=O)B(O)OB(O)O | 263 ± 3 |  |
| O=C(/C=C(\O)B(O)O)B(O)O | 270 ± 3 | [1,3] hydrogen shift |
| O=C=CC(=O)B(O)O.OBO | 290 ± 3 |  |


Start: C[C@H](C1=NCC1)[C@@H](C)Cl

| product | barrier (kJ/mol) | kind |
|---|---|---|
| C=NC(=C)[C@@H](C)[C@@H](C)Cl | 151 ± 3 | ring opening |
| C=CC(C)C1=NCC1.Cl | 234 ± 3 | loss of hydrogen chloride |